Substituent effects on [R]C(N)(O)CC(=O)O (loss of water), computed (electronic energies, gas phase; closed-shell steps only; lowest routes found; from a machine-learned potential)

R = silyl: NC(O)([SiH3])CC(=O)O → N=C([SiH3])CC(=O)O.O

barrier, kJ/mol
COc1ccc(C(N)(O)CC(=O)O)cc1 → COc1ccc(C(=N)CC(=O)O)cc1.O: 234 ± 4
CC(C)C(N)(O)CC(=O)O → CC(C)C(=N)CC(=O)O.O: 235 ± 3
NC(O)CC(=O)O → N=CCC(=O)O.O: 247 ± 2
N#CCC(N)(O)CC(=O)O → N#CCC(=N)CC(=O)O.O: 250 ± 3
NC(O)([SiH3])CC(=O)O → N=C([SiH3])CC(=O)O.O: 256 ± 2